Computed reactant, transition state and product (gas phase, electronic energies; machine-learned potential, ±2 kJ/mol)

CC1CC=NC=C1O → CC1=C(O)C=NCC1 ([1,5] hydrogen shift)

Start (Å)
C -1.550 -0.459 -1.195
C -0.346 -0.540 -0.267
C -0.723 -0.156 1.160
C 0.494 0.042 2.018
N 1.588 0.539 1.579
C 1.642 0.858 0.207
C 0.784 0.350 -0.692
O 0.899 0.511 -2.039
H -2.338 -1.122 -0.839
H -1.289 -0.742 -2.212
H -1.944 0.556 -1.216
H 0.036 -1.569 -0.274
H -1.390 -0.898 1.597
H -1.269 0.796 1.130
H 0.451 -0.212 3.073
H 2.490 1.459 -0.096
H 1.686 1.032 -2.222

Saddle point (Å), 186 kJ/mol above the start
C -1.487 -0.773 -1.190
C -0.473 -0.188 -0.255
C -0.851 0.218 1.156
C 0.460 -0.220 1.763
N 1.578 0.452 1.408
C 1.578 0.973 0.183
C 0.621 0.553 -0.741
O 0.807 0.638 -2.091
H -2.017 -1.594 -0.710
H -1.026 -1.133 -2.104
H -2.224 -0.012 -1.458
H 0.343 -1.094 0.596
H -1.673 -0.392 1.523
H -1.081 1.281 1.285
H 0.489 -0.691 2.739
H 2.461 1.521 -0.131
H 1.713 0.905 -2.264

Product (Å), -1 kJ/mol from the start
C -1.704 -0.383 -1.319
C -0.564 -0.055 -0.413
C -0.783 -0.010 1.075
C 0.510 -0.277 1.826
N 1.649 0.521 1.365
C 1.674 0.741 0.108
C 0.650 0.308 -0.847
O 0.944 0.385 -2.186
H -2.064 -1.396 -1.131
H -1.418 -0.304 -2.364
H -2.541 0.292 -1.133
H 0.794 -1.327 1.701
H -1.525 -0.755 1.365
H -1.195 0.967 1.355
H 0.386 -0.098 2.892
H 2.521 1.300 -0.290
H 1.885 0.533 -2.290

Changing bonds at start, saddle and product (Å; atoms numbered as listed): C2–H12 1.10, 1.49, 2.82; C4–H12 2.84, 1.46, 1.10